Lowest calculated barriers found (gas phase, electronic energies; products apart; closed-shell steps only)

product, barrier, reaction energy (kJ/mol)

CC1C[SiH2]OC1(C)C
C=C(C)C(C)C[SiH2]O	258 ± 2	41 ± 2
CC(C)=C(C)C[SiH2]O	319 ± 2	30 ± 2
CC(C)C(C)C[SiH]=O	343 ± 2	86 ± 2
C=CC(C)(C)O[SiH2]C	362 ± 9	69 ± 2
C=C(C)O[SiH2]CCC	455 ± 2	68 ± 2

NC#CC1=C(O)CC1=O
C=C(O)C(=C=O)C#CN	116 ± 3	24 ± 3
NC=C=C1C(=O)CC1=O	148 ± 3	-17 ± 3
CC(=O)C(=C=O)C#CN	312 ± 3	-40 ± 3
N=C=CC1=C(O)CC1=O	316 ± 3	-40 ± 3
NC#CC1=C(O)C=C1O	374 ± 3	198 ± 3

C=C1CCN1O
OCC1=NCC1	217 ± 2	-139 ± 2
CC1=CCN1O	394 ± 2	13 ± 2

C=CN(C(=O)C=O)N(C)C
C/C=N/C(=O)C=O.C=NC	201 ± 3	-2 ± 3
C=C/N=C(/O)C=O.C=NC	228 ± 3	27 ± 3

C#CN1C=C(CC)CS1
C#C/N=C/C1(CC)CS1	151 ± 9	-30 ± 3
CCC1=CN=C=CSC1	201 ± 9	-64 ± 3
C=[C-][n+]1cc(CC)cs1	243 ± 3	26 ± 3
C#C.CCc1cnsc1	254 ± 3	-68 ± 3

CN1C[C@]2(CN2)[C@@]1(C)SO
C/N=C1/CN(C)C1(C)SO	269 ± 3	-41 ± 3
CN(C)C(C)(SO)C1=NC1	376 ± 3	28 ± 3
CN(C)C(C)(SO)C1=CN1	482 ± 3	168 ± 3